Lowest calculated barriers found (gas phase, no zero-point energy; products apart; ±0.7 kcal/mol)

**CC(=S)C(=O)CN(C)CS**

| product | reaction energy (kcal/mol) | barrier (kcal/mol) | kind |
|---|---|---|---|
| CC(=S)C(=O)C[NH+](C)C[S-] | 14.3 | 30.4 | [1,3] hydrogen shift |
| CC(=S)C1(O)CN(C)CS1 | -9.0 | 43.7 |  |
| C=C1SC1(O)CN(C)CS | 13.9 | 47.6 |  |
| C[C@H]1S[C@@H](N(C)CS)C1=O | -7.3 | 51.5 |  |
| C=[N+](C)C[S-].CC(=S)C=O | 46.9 | 57.7 |  |
| CC1SCN(C)CC(=O)S1 | -17.7 | 65.9 |  |